Calculated reactions (gas phase, electronic energies; from a machine-learned potential, ±0.6 kcal/mol)

reactant: CNOC(C)([SH:1])[N:2](C)C
product: CNOC(C)([S-:1])[NH+:2](C)C
bonds: broken S1–H3; formed N2–H3
barrier: 27.6 kcal/mol

reactant: CN[O:1][C:2](C)(N(C)C)[SH:3]
product: CN(C)[C:2](C)=[S:3].CN[OH:1]
bonds: broken O1–C2, S3–H4; formed O1–H4
barrier: 35.1 kcal/mol

reactant: CN[O:1][C:2](S)(N(C)C)[CH3:3]
product: CN(C)[C:2](S)=[CH2:3].CN[OH:1]
bonds: broken O1–C2, C3–H4; formed O1–H4
barrier: 53.5 kcal/mol

reactant: CN(C)C(C)(S)[O:3][NH:2][CH3:1]
product: CN(C)C(C)(S)[OH:3].[CH2:1]=[NH:2]
bonds: broken C1–H4, N2–O3; formed O3–H4
barrier: 57.6 kcal/mol